Loss of acetaldehyde, calculated (gas phase, no zero-point energy; products apart; closed-shell steps only)

(barrier, reaction energy; kcal/mol)
CCOOC1=C(C)CC1Cl | CC=O.C[C@@H]1C[C@H](Cl)C1=O | 12.1 ± 0.7 | -61.8 ± 0.7
CCOOC1=C(C)CC1Cl | CC=O.C[C@@H]1C[C@@H](Cl)C1=O | 13.7 ± 0.7 | -60.6 ± 0.7
CC#CC1(Cl)CCOO1 | CC#CC(=O)Cl.CC=O | 38.5 ± 0.6 | -50.9 ± 0.6
C=C(N)C(C)(C=N)OCC | C/C(N)=C(\C)C=N.CC=O | 50.9 ± 0.7 | -4.2 ± 0.7
C=COCC(C)O | C=C(C)O.CC=O | 55.2 ± 0.3 | 2.7 ± 0.3
CC[C@@]1([C@@H](C)O)C=N1 | CC=O.CCC1=NC1 | 56.1 ± 0.6 | 11.8 ± 0.6
CC1OC12CCC2 | C1=CCC1.CC=O | 80.6 ± 0.3 | 12.0 ± 0.3
CCC1(Cl)OCCO1 | CC=O.CCC(=O)Cl | 80.8 ± 0.6 | 3.8 ± 0.6
CC(O)C(Br)Br | BrCBr.CC=O | 94.9 ± 0.4 | 17.6 ± 0.4
C=COCC(C)O | C=COC.CC=O | 106.1 ± 0.3 | 17.2 ± 0.3